Calculated reactions, lowest barriers found (gas phase, electronic energies; reactants and products apart; closed-shell steps only; from a machine-learned potential)

C=C(C#CC)C(C)=S
- CC#CC1=C(C)SC1: energy change -1.9 ± 0.6 kcal/mol; barrier 27.9 ± 0.6 kcal/mol  (ring closure (ring of 4))
- C=C(S)C(=C)C#CC: energy change 3.6 ± 0.6 kcal/mol; barrier 58.6 ± 0.6 kcal/mol  ([1,3] hydrogen shift)
- CC#C/C(C)=C1/CS1: energy change 7.8 ± 0.6 kcal/mol; barrier 63.4 ± 2.1 kcal/mol
- C=C=C=C(C)C(C)=S: energy change 5.5 ± 0.6 kcal/mol; barrier 69.8 ± 0.6 kcal/mol  ([1,5] hydrogen shift)

---

N#CNO.O=C1NNN1
- N=C(NO)OC1=NNN1: energy change -2.4 ± 0.6 kcal/mol; barrier 26.3 ± 0.6 kcal/mol  (addition)
- N=C=NO.O=C1NNN1: energy change 5.6 ± 0.6 kcal/mol; barrier 31.1 ± 0.6 kcal/mol  (hydrogen shift, carried by another molecule)
- N#CNOC(=O)NNN: energy change -27.6 ± 0.6 kcal/mol; barrier 32.1 ± 0.6 kcal/mol
- ON=C=NC1(O)NNN1: energy change 11.1 ± 0.6 kcal/mol; barrier 33.8 ± 0.7 kcal/mol  (addition)
- N=C(NO)N1NC(=O)N1: energy change -21.7 ± 0.6 kcal/mol; barrier 50.0 ± 0.6 kcal/mol  (addition)
- N=C=[NH+][O-].O=C1NNN1: energy change 34.4 ± 0.6 kcal/mol; barrier 54.3 ± 0.6 kcal/mol  (hydrogen shift, carried by another molecule)

---

N#CC1(F)NO1.O=C(F)N1CN1
- N#C[C@]1(F)ON1[C@](O)(F)N1CN1: energy change 0.2 ± 0.8 kcal/mol; barrier 44.2 ± 0.8 kcal/mol  (addition)

---

FC1=C2O[C@H]3C(=N1)[C@@H]23
- O=CC1=NC(F)=C=C1: energy change -64.8 ± 2.1 kcal/mol; barrier 19.7 ± 2.1 kcal/mol

---

CC[C@]1(CCl)[C@H](C)[C@H]1ON
- CC[C@](N)(CCl)[C@H](C)C=O: energy change -53.4 ± 0.7 kcal/mol; barrier 44.1 ± 2.1 kcal/mol
- C/C=C(\CCl)C(CC)ON: energy change -7.2 ± 0.7 kcal/mol; barrier 72.4 ± 2.1 kcal/mol
- CCC1(CCl)C=C1C.NO: energy change 38.2 ± 0.7 kcal/mol; barrier 88.9 ± 0.7 kcal/mol

---

C=C1CC([SiH3])=C1Cl
- C=C=C(Cl)C(=C)[SiH3]: energy change 7.8 ± 0.5 kcal/mol; barrier 42.0 ± 0.5 kcal/mol  (ring opening)
- C=C1C[C@H]2[SiH2][C@@]12Cl: energy change 12.0 ± 0.5 kcal/mol; barrier 58.1 ± 0.6 kcal/mol
- CC1=CC([SiH3])=C1Cl: energy change 30.9 ± 0.5 kcal/mol; barrier 85.6 ± 0.5 kcal/mol  ([1,3] hydrogen shift)
- C=C([SiH3])C1(Cl)C=C1: energy change 26.6 ± 0.5 kcal/mol; barrier 98.4 ± 2.1 kcal/mol

---

C=C(C#CCl)C(C)O
- C=C=C=CCl.CC=O: energy change 19.1 ± 0.6 kcal/mol; barrier 50.9 ± 0.6 kcal/mol  (loss of acetaldehyde)
- C=C=C=CCl.C=CO: energy change 28.3 ± 0.6 kcal/mol; barrier 64.0 ± 0.6 kcal/mol
- C=C1C(Cl)=COC1C: energy change -32.8 ± 0.6 kcal/mol; barrier 73.6 ± 2.1 kcal/mol
- C=C1/C(=C\Cl)OC1C: energy change -11.7 ± 0.6 kcal/mol; barrier 74.5 ± 0.6 kcal/mol
- C=CC(=C)C#CCl.O: energy change 11.8 ± 0.6 kcal/mol; barrier 75.0 ± 0.6 kcal/mol  (loss of water)
- C[C@]1(C#CCl)C[C@@H]1O: energy change 9.8 ± 0.6 kcal/mol; barrier 76.8 ± 2.1 kcal/mol
- C.C=C(C#CCl)C=O: energy change 11.5 ± 0.6 kcal/mol; barrier 89.0 ± 0.6 kcal/mol  (loss of methane)
- CC1=C=C(Cl)OC1C: energy change 13.6 ± 0.6 kcal/mol; barrier 94.4 ± 0.6 kcal/mol

---

C=NC(=C)C(C)=C=O
- CC(=C=O)C1=NCC1: energy change 0.0 ± 0.6 kcal/mol; barrier 36.5 ± 0.6 kcal/mol  (ring closure (ring of 4))
- C=C1N2CC1(C)C2=O: energy change 32.9 ± 0.6 kcal/mol; barrier 50.4 ± 0.6 kcal/mol
- C#[N+]C(=C)/C(C)=C/[O-]: energy change 50.9 ± 2.1 kcal/mol; barrier 52.7 ± 2.1 kcal/mol  ([1,5] hydrogen shift)
- C=C=NCOC#CC: energy change 47.2 ± 0.6 kcal/mol; barrier 65.7 ± 0.6 kcal/mol  ([3,3] sigmatropic shift)

---

C[C@H]1C[C@H]2CN1C[Si@@H]2C
- C=CC[C@H]1CNC[Si@@H]1C: energy change 10.6 ± 0.6 kcal/mol; barrier 66.3 ± 0.6 kcal/mol
- C/[SiH]=C/N1CCCC1C: energy change 30.0 ± 0.6 kcal/mol; barrier 105.6 ± 0.6 kcal/mol

---

C=C(C)c1nnon1
- C=C(C)C#[N+][O-].N#N: energy change -18.6 ± 0.6 kcal/mol; barrier 11.8 ± 0.6 kcal/mol  (retro-[3+2] cycloaddition)

---

OC(CO[SiH3])NS
- SNC1CO[SiH2]O1.[H][H]: energy change -13.7 ± 0.5 kcal/mol; barrier 43.0 ± 0.5 kcal/mol  (loss of hydrogen)
- NS.O=CCO[SiH3]: energy change 15.3 ± 0.5 kcal/mol; barrier 44.1 ± 0.5 kcal/mol
- OCC(NS)O[SiH3]: energy change -0.4 ± 0.5 kcal/mol; barrier 48.8 ± 0.5 kcal/mol
- OC1CO[SiH2]N1S.[H][H]: energy change -2.4 ± 0.5 kcal/mol; barrier 50.3 ± 0.5 kcal/mol  (loss of hydrogen)
- O.[SiH3]OC/C=N/S: energy change 11.9 ± 0.5 kcal/mol; barrier 57.0 ± 0.5 kcal/mol  (loss of water)
- O.[SiH3]OC/C=N\S: energy change 11.5 ± 0.5 kcal/mol; barrier 63.5 ± 0.5 kcal/mol  (loss of water)
- NC(=O)CO[SiH3].S: energy change -19.4 ± 0.5 kcal/mol; barrier 74.0 ± 0.5 kcal/mol  (loss of hydrogen sulfide)
- CC(=O)NS.O[SiH3]: energy change -13.9 ± 0.5 kcal/mol; barrier 78.2 ± 0.5 kcal/mol

---

C=C(P)C(C)(O)O
- C=C(P)C(C)=O.O: energy change 5.9 ± 0.5 kcal/mol; barrier 44.3 ± 0.5 kcal/mol  (loss of water)
- CC(O)(O)C1CP1: energy change -5.2 ± 0.5 kcal/mol; barrier 53.5 ± 2.1 kcal/mol
- CC(=P)C(C)(O)O: energy change -1.5 ± 0.5 kcal/mol; barrier 60.7 ± 0.5 kcal/mol  ([1,3] hydrogen shift)
- C[C@]1(O)O[C@]1(C)P: energy change 11.6 ± 0.5 kcal/mol; barrier 65.7 ± 0.5 kcal/mol
- C=CP.CC(=O)O: energy change -0.6 ± 0.5 kcal/mol; barrier 75.6 ± 0.5 kcal/mol  (loss of acetic acid)
- C.C=C(P)C(=O)O: energy change -3.7 ± 0.5 kcal/mol; barrier 79.9 ± 0.5 kcal/mol  (loss of methane)